Calculated reactions, lowest barriers found (electronic energies, gas phase; relative to separate molecules; products apart, ions in contact)

**C=C(O)C(=C)Br.CSN[SiH3]**
* CSN[SiH2]C/C(O)=C(\C)Br, activation energy 27.5 ± 0.7 kcal/mol, energy change -38.0 ± 0.7 kcal/mol
* C/C(Br)=C(/O)CCSN[SiH3], activation energy 49.6 ± 2.1 kcal/mol, energy change -28.2 ± 0.7 kcal/mol
* C=C(O)C(Br)CN([SiH3])SC, activation energy 55.8 ± 0.7 kcal/mol, energy change -19.0 ± 0.7 kcal/mol

**C=C([C@H](F)[SiH3])[C@]1(C)CN1**
* C=C(C[SiH2]F)C1(C)CN1, activation energy 41.5 ± 0.6 kcal/mol, energy change -61.8 ± 0.6 kcal/mol
* C[C@@]1([C@@]2(C)[SiH2][C@H]2F)CN1, activation energy 54.9 ± 0.7 kcal/mol, energy change 13.3 ± 0.6 kcal/mol
* C=C(C)C(=C)C(F)[SiH2]N, activation energy 58.6 ± 0.8 kcal/mol, energy change -41.0 ± 0.6 kcal/mol
* C/C(C=N)=C(/C)C(F)[SiH3], activation energy 66.3 ± 2.1 kcal/mol, energy change -17.9 ± 0.6 kcal/mol
* C=C(CF)C1(C)CN1[SiH3], activation energy 66.8 ± 0.7 kcal/mol, energy change -14.7 ± 0.6 kcal/mol
* C=C(C=[SiH2])C1(C)CN1.F, activation energy 72.0 ± 0.6 kcal/mol, energy change 21.7 ± 0.6 kcal/mol

**C=CC/C(=N\S)OC**
* COC1=NSC(C)C1, activation energy 45.8 ± 0.6 kcal/mol, energy change -23.3 ± 0.6 kcal/mol
* C=CC/C(=[NH+]\[S-])OC, activation energy 48.1 ± 0.6 kcal/mol, energy change 10.2 ± 0.6 kcal/mol
* COC1=CCC[SH]=N1, activation energy 69.8 ± 0.6 kcal/mol, energy change 23.0 ± 0.6 kcal/mol
* COC1=NSCCC1, activation energy 70.2 ± 0.6 kcal/mol, energy change -22.6 ± 0.6 kcal/mol
* C=CC.C[O+]=C=N[S-], activation energy 79.3 ± 0.6 kcal/mol, energy change 48.3 ± 0.6 kcal/mol
* C#C.C=C(NS)OC, activation energy 81.6 ± 0.6 kcal/mol, energy change 50.7 ± 0.6 kcal/mol

**C=C(N)OCO.FC=C=CS**
* CC(=[NH2+])OCO.FC=C=C[S-], activation energy 10.9 ± 0.8 kcal/mol, energy change -9.3 ± 0.8 kcal/mol
* N=C(CC(F)/C=C\S)OCO, activation energy 25.7 ± 0.8 kcal/mol, energy change -51.0 ± 0.8 kcal/mol
* N[C@H](C[C@H](S)C#CF)OCO, activation energy 43.5 ± 0.8 kcal/mol, energy change -6.8 ± 0.8 kcal/mol

**COC1C=N1.Cc1ncc(F)o1**
* CO[C@H]1[C@H]2N1[C@@]1(C)N=C[C@]2(F)O1, activation energy 14.6 ± 0.8 kcal/mol, energy change -16.7 ± 0.8 kcal/mol
* COC1=N[C@H]1[C@H]1N=C(C)O[C@@H]1F, activation energy 39.3 ± 0.8 kcal/mol, energy change -30.4 ± 0.8 kcal/mol
* COC1=N[C@H]1N1C=C(F)O[C@H]1C, activation energy 40.3 ± 0.8 kcal/mol, energy change 0.2 ± 0.9 kcal/mol
* COC1=CN1C1(F)CN=C(C)O1, activation energy 41.3 ± 0.9 kcal/mol, energy change 7.3 ± 0.8 kcal/mol

**CSC(C)/C=C(\O)S**
* C/C=C/C(=O)S.CS, activation energy 26.6 ± 0.6 kcal/mol, energy change 5.5 ± 0.6 kcal/mol
* CSC(C)C=C=S.O, activation energy 44.5 ± 0.6 kcal/mol, energy change 16.7 ± 0.6 kcal/mol
* CSC(C)CC(O)=S, activation energy 44.8 ± 0.6 kcal/mol, energy change -12.7 ± 0.6 kcal/mol
* C/C=C/C(O)=S.CS, activation energy 46.2 ± 0.6 kcal/mol, energy change 6.2 ± 0.6 kcal/mol
* C/C=C/C(O)S.C=S, activation energy 50.4 ± 0.6 kcal/mol, energy change 31.7 ± 0.6 kcal/mol
* CSC(C)C=C=O.S, activation energy 53.0 ± 0.6 kcal/mol, energy change 15.4 ± 0.6 kcal/mol
* C.CS/C=C/C(=O)S, activation energy 60.7 ± 0.6 kcal/mol, energy change 3.1 ± 0.6 kcal/mol

**FC(=C=C1CC1)N=S**
* FC12N=S1C2=C1CC1, activation energy 10.6 ± 2.1 kcal/mol, energy change -30.7 ± 2.1 kcal/mol
* C=CC#C/C(F)=N\S, activation energy 56.5 ± 2.1 kcal/mol, energy change -36.6 ± 2.1 kcal/mol

**CC/C=C1\OC(C(C)C)S1**
* CC/C=C([O-])/[S+]=C/C(C)C, activation energy 43.0 ± 0.8 kcal/mol, energy change 16.9 ± 0.7 kcal/mol
* CC(C)C=O.CCC=C=S, activation energy 43.9 ± 2.1 kcal/mol, energy change 15.0 ± 0.7 kcal/mol

**C=C1[C@@]2(C#N)S[C@@]12N**
* C=C=C(N)C(=S)C#N, activation energy 21.3 ± 2.1 kcal/mol, energy change -25.6 ± 0.6 kcal/mol
* C=C=C(C#N)C(N)=S, activation energy 27.4 ± 2.1 kcal/mol, energy change -39.4 ± 0.6 kcal/mol
* C=C1C(=N)SC1=C=N, activation energy 33.6 ± 0.6 kcal/mol, energy change -19.3 ± 0.6 kcal/mol

**C1OCPNO1**
* N=[PH]1COCO1, activation energy 39.4 ± 0.5 kcal/mol, energy change -51.6 ± 0.4 kcal/mol
* C=PNOCO, activation energy 59.2 ± 0.4 kcal/mol, energy change -1.8 ± 0.4 kcal/mol

**NS/C(O)=N\C=C=O**
* NC(=O)/C=N\C(O)=S, activation energy 25.4 ± 2.1 kcal/mol, energy change -34.2 ± 0.6 kcal/mol
* O=C1CN=C(O)SN1, activation energy 47.6 ± 0.6 kcal/mol, energy change -31.5 ± 0.6 kcal/mol

**CC/C=C(\CC)NS**
* CCC/C(CC)=[NH+]/[S-], activation energy 48.7 ± 0.6 kcal/mol, energy change -5.8 ± 0.6 kcal/mol
* CCC/C(CC)=N/S, activation energy 57.4 ± 0.6 kcal/mol, energy change -8.2 ± 0.6 kcal/mol